[1,3] hydrogen shift: 10 computed examples (gas phase, electronic energies; closed-shell steps only; from a machine-learned potential)

barrier in kcal/mol
- CS(=O)[CH-]C#N → C=S([O-])CC#N: 46.3 ± 0.4
- C=CC([O-])(C#CC)C=C → C=[C-]C(O)(C#CC)C=C: 37.2 ± 0.4
- O=C1CC(=O)N(CCl)C(=O)N1 → O=c1cc(O)n(CCl)c(=O)[nH]1: 65.2 ± 0.8
- C=C(C(C)C)C(OC)C(C)=N → C=C(/C(OC)=C(/C)N)C(C)C: 65.0 ± 0.8
- CC(CCl)NN → CC([CH-]Cl)[NH2+]N: 72.8 ± 0.4
- CS(=O)(=O)N1C=CCC1 → C=S(=O)(O)N1C=CCC1: 66.3 ± 0.6
- C=CC([O-])(C=C)CC#N → C=CC(O)(C=C)[CH-]C#N: 30.0 ± 0.7
- C=C(C)[CH-]C#N → C=C([CH2-])CC#N: 61.8 ± 0.5
- O=C1C2=C=CCC1CN2 → O=C1C2=NCC1CC=C2: 50.1 ± 0.6
- N#CN1C(=O)CC(=O)NC1=O → N#Cn1c(O)cc(=O)[nH]c1=O: 66.9 ± 0.8